Isomers by computed energy, kcal/mol (electronic energies, gas phase; best shapes found; from a machine-learned potential, ±0.6 kcal/mol)

CC(CCO)OP=O  0.0
C[C@@H]1C[C@H](O)P(O)O1  0.1
C=CCC(O)P(O)O  12.7
CC(CC=O)OPO  18.1
C[C@@H](O)C[C@H](O)P=O  28.6

---

C=C(C=O)CC(C)C(=N)F  0.0
C[C@@]12C[C@]1(C)C(F)=N[C@H]2O  2.7
C=C1CC(C)=C(F)NC1O  4.6
C=C(C=O)C/C(C)=C(\N)F  12.9

---

FC1C=CCCC1  0.0
FCC1C=CCC1  6.0
CC/C=C\C=C\F  20.2
C=CCC(F)C=C  23.4
C=CCC/C=C/F  25.1
F[C@@H]1C[C@@H]2CC[C@@H]21  30.4

---

CC(Br)/C(N)=C/Br  0.0
CC(Br)/C=C(\N)Br  1.4
C/C=C(/N)C(Br)Br  7.7
C[C@@H]1[C@H](Br)[C@@]1(N)Br  14.1
C/C(Br)=C(/[NH3+])[CH-]Br  56.1

---

CO[C@@]12CS[C@@H]1C=CN2  0.0
C=C(OC)[C@@H]1S[C@@]12CN2  33.4
COC12C[S+]3[C-](CN1)C32  55.4

---

CC(=O)[C@H]1CCC=C[C@H]1c1cccs1  0.0
OC/C=C1/CCC=CC1c1cccs1  17.2
C1=C[C@@H](c2cccs2)[C@@H]([C@@H]2CO2)CC1  28.4
C1=C[C@@H]2[C@H](CC1)[C@H]1O[C@H]1[C@@H]1C=C[C@@H]2S1  99.2